Calculated start, saddle point and product (electronic energies, gas phase; ±0.03 eV)

CC1(CC(N)=O)COC1 → CC1(CC(=N)O)COC1 ([1,3] hydrogen shift)

Reactant (Å):
C 0.31 1.60 -0.45
C -0.34 0.49 0.36
C 0.45 -0.80 0.32
C 0.62 -1.36 -1.08
N 1.75 -2.07 -1.29
O -0.21 -1.19 -1.96
C -0.76 0.86 1.80
O -2.10 0.40 1.57
C -1.85 0.28 0.15
H 1.32 1.79 -0.09
H 0.37 1.32 -1.50
H -0.26 2.52 -0.37
H 1.43 -0.65 0.78
H -0.07 -1.56 0.91
H 2.41 -2.25 -0.56
H 1.87 -2.54 -2.17
H -0.27 0.31 2.61
H -0.72 1.93 2.01
H -2.33 1.08 -0.41
H -2.16 -0.69 -0.24

Transition state (Å), 1.97 eV above it:
C -1.35 0.84 0.51
C 0.12 0.53 0.36
C 0.40 -0.96 0.23
C -0.27 -1.58 -0.96
N -0.78 -2.77 -1.09
O -0.41 -0.97 -2.09
C 1.07 1.18 1.39
O 1.93 1.67 0.34
C 0.92 1.37 -0.65
H -1.77 0.33 1.39
H -1.51 1.91 0.63
H -1.91 0.51 -0.37
H 0.09 -1.49 1.13
H 1.48 -1.11 0.11
H -0.80 -3.47 -0.37
H -0.94 -2.17 -2.26
H 0.61 2.00 1.95
H 1.60 0.51 2.07
H 1.33 0.85 -1.52
H 0.40 2.27 -0.98

Product (Å), at 0.50 eV:
C -1.35 0.70 0.53
C 0.14 0.47 0.34
C 0.47 -1.01 0.17
C -0.31 -1.68 -0.92
N -1.07 -2.69 -0.85
O -0.15 -1.06 -2.11
C 1.07 1.14 1.37
O 1.85 1.75 0.33
C 0.87 1.38 -0.67
H -1.72 0.14 1.39
H -1.55 1.75 0.70
H -1.91 0.38 -0.35
H 0.28 -1.54 1.11
H 1.54 -1.11 -0.05
H -1.10 -3.06 0.09
H -0.69 -1.56 -2.74
H 0.57 1.88 1.99
H 1.67 0.48 1.99
H 1.32 0.90 -1.53
H 0.27 2.24 -0.98

Changing bonds at start, saddle and product (Å; atoms numbered as listed): N5-H16 1.00, 1.32, 2.24; O6-H16 2.49, 1.32, 0.97